Lowest calculated barriers found (electronic energies, gas phase; reactants and products apart; closed-shell steps only)

Start: C/C(F)=C/C1=NC1C
1. C=CC(=N)/C=C(/C)F; barrier 2.38 ± 0.09 eV, energy change -0.77 ± 0.02 eV
2. C=CN=C=CC(C)F; barrier 2.46 ± 0.02 eV, energy change -0.14 ± 0.02 eV
3. C/C(F)=C/C#N.C=C; barrier 3.24 ± 0.02 eV, energy change -0.36 ± 0.02 eV
4. C=C=CC1=NC1C.F; barrier 3.55 ± 0.02 eV, energy change 1.26 ± 0.02 eV
5. CC1=NC/1=C/C(C)F; barrier 3.58 ± 0.02 eV, energy change 0.41 ± 0.02 eV
6. CC(C)(F)/C=C1C=N\1; barrier 4.45 ± 0.03 eV, energy change 0.67 ± 0.02 eV
Start: FN1CCC1.O=C(O)OCO
1. O=C(OCO)OCCCNF; barrier 3.07 ± 0.03 eV, energy change -0.76 ± 0.03 eV
Start: NC1(CP)CCC1=O
1. C=C(N)CP.C=C=O; barrier 2.29 ± 0.02 eV, energy change 0.90 ± 0.02 eV
2. CCC1(N)CPC1=O; barrier 3.18 ± 0.03 eV, energy change -0.36 ± 0.02 eV
3. N.O=C1CC=C1CP; barrier 3.21 ± 0.02 eV, energy change 0.76 ± 0.02 eV
4. NC1(CP)CC=C1O; barrier 3.59 ± 0.02 eV, energy change 0.60 ± 0.02 eV
5. CCC(=O)C(=N)CP; barrier 3.87 ± 0.02 eV, energy change -0.37 ± 0.02 eV
Start: CCN1SC(=C=S)C1=O
1. CC/N=C(\[O-])C(=S)C#[S+]; barrier 1.61 ± 0.09 eV, energy change 1.50 ± 0.09 eV
2. CCN=C=O.S=C=C=S; barrier 2.03 ± 0.09 eV, energy change 0.56 ± 0.09 eV
3. C/C=N/SC(=C=O)C=S; barrier 2.76 ± 0.03 eV, energy change -0.12 ± 0.03 eV